Loss of hydrogen fluoride, calculated (electronic energies, gas phase; products apart; closed-shell steps only; from a machine-learned potential, ±0.6 kcal/mol)

barrier, reaction energy in kcal/mol
C[C@@H](N)[C@](C)(O)F>>CC(=O)C(C)N.F  40.7  +10.6
CCC1(F)OCO1>>CC=C1OCO1.F  54.7  +26.3
CN(O)C(C=O)C(=O)F>>CN1OC(=O)C1C=O.F  47.3  +12.3
CSCC(F)F>>CS/C=C\F.F  69.6  +22.0
FCCSCOC(F)(F)F>>C=CSCOC(F)(F)F.F  66.6  +12.9
COCC1=CC1CF>>C=C1C=C1COC.F  74.9  +14.3
NCCSCC(F)F>>F.NCCS/C=C/F  69.8  +21.8
N=C1C[C@@](O)(F)C[C@H]1O>>F.N=C1CC(=O)CC1O  41.4  +10.8
CCCC(F)(CC)CO>>CCC/C(=C/O)CC.F  61.5  +13.9
CCCSCC(F)F>>CCCS/C=C\F.F  69.6  +21.6